Lowest calculated barriers found (gas phase, no zero-point energy; reactants and products apart; from a machine-learned potential, ±0.03 eV)

Reactions of CC[C@@](C)(N)[C@](C)(O)Br
* Br.CCC(C)(N)C(C)=O, barrier 1.36 eV; ΔE 0.57 eV
* CCC(N)(Br)C(C)(C)O, barrier 2.28 eV; ΔE 0.00 eV
* C=C(Br)C(C)(N)CC.O, barrier 3.45 eV; ΔE 0.93 eV

Reactions of CN.COP(=O)(O)O
* CNP(O)(O)(O)OC, barrier 1.43 eV; ΔE 0.81 eV
* CNP(=O)(O)OC.O, barrier 2.41 eV; ΔE 0.13 eV
* COP(=O)(O)OC.N, barrier 2.62 eV; ΔE 0.04 eV
* C.C=N.O=P(O)(O)O, barrier 3.02 eV; ΔE 0.26 eV

Reactions of CO[C@@]1(C)O[C@H]1/C=N/O
* COC(C)C(=O)/C=N/O, barrier 2.10 eV; ΔE -0.68 eV
* C=C(OC)C(O)/C=N/O, barrier 2.33 eV; ΔE -0.30 eV
* CO[C@@]1(C)O[C@H]1C#N.O, barrier 2.78 eV; ΔE -1.14 eV
* COC(C)(O)/C=C/N=O, barrier 3.04 eV; ΔE 0.05 eV
* COC1(C)O/C1=C/NO, barrier 3.23 eV; ΔE 0.93 eV
* COC(C)(O)C=C=NO, barrier 3.29 eV; ΔE 0.17 eV
* C=C1OC1/C=N/O.CO, barrier 3.45 eV; ΔE 1.40 eV